Isomers by computed energy, kJ/mol (gas phase, no zero-point energy; best shapes found; from a machine-learned potential, ±3 kJ/mol)

CCN[C@H]1CC(=O)[C@H]1C  0
CCN[C@H]1C=C[C@@]1(C)O  60
C=CO/C(C)=C\NCC  66
C=C1[C@H](O)C[C@@H]1NCC  74
CCN[C@H]1C[C@H]2O[C@]21C  105
CCN1[C@H]2C[C@@H](O)[C@]21C  117